Lowest calculated barriers found (gas phase, no zero-point energy; reactants and products apart)

# C/N=C1\CC1Br.CC(=O)C(O)Cl
- C=N[C@@]1([C@](C)(O)[C@H](O)Cl)C[C@H]1Br: energy change -24.6 ± 0.8 kcal/mol, barrier 38.5 ± 0.8 kcal/mol

* * *

# CCC(ON=C=O)SO
- CCC1ONC(=O)S1=O: energy change -4.2 ± 0.7 kcal/mol, barrier 29.7 ± 0.6 kcal/mol
- CCC(=O)SO.N#CO: energy change -31.6 ± 0.6 kcal/mol, barrier 40.3 ± 0.6 kcal/mol
- CCC(=S)ON=C=O.O: energy change -7.0 ± 0.6 kcal/mol, barrier 59.8 ± 0.7 kcal/mol
- C/C=C/SO.O=CN=O: energy change 37.1 ± 2.1 kcal/mol, barrier 65.5 ± 0.7 kcal/mol

* * *

# C/C=C/OCC=C=O
- C=CC(=O)C(C)C=O: energy change -20.9 ± 0.3 kcal/mol, barrier 28.1 ± 0.3 kcal/mol
- C[C@H]1[C@@H]2CO[C@H]1C2=O: energy change -1.9 ± 0.3 kcal/mol, barrier 30.8 ± 0.4 kcal/mol
- CCC1OC=CC1=O: energy change -32.3 ± 0.3 kcal/mol, barrier 61.8 ± 0.3 kcal/mol
- CC1=COCC1C=O: energy change -18.6 ± 0.3 kcal/mol, barrier 62.5 ± 0.3 kcal/mol
- C/C=C/OCC#CO: energy change 32.1 ± 0.3 kcal/mol, barrier 93.2 ± 0.3 kcal/mol